Isomers, calculated energies in kJ/mol (gas phase, no zero-point energy; best shapes found; machine-learned potential)

| isomer | energy |
|---|---|
| C=C(C)CSC#N | 0 |
| C=C(C)CC#[N+][S-] | 93 ± 2 |
| C=C(C)CC1=NS1 | 129 ± 2 |

---

| isomer | energy |
|---|---|
| C[C@@H](Cl)[C@H](N)N=C=O | 0 |
| C[C@]1(Cl)C(=O)N[C@H]1N | 29 ± 2 |
| CC(Cl)(C=N)C(=N)O | 58 ± 2 |
| C/C(Cl)=C(O)\N=C/N | 62 ± 2 |
| C/C(Cl)=C(O)/N=C/N | 73 ± 2 |
| C[C@]1(Cl)C(O)=N[C@H]1N | 95 ± 2 |
| C[C@@]1([C@@H](N)Cl)N=C1O | 177 ± 2 |

---

| isomer | energy |
|---|---|
| CC(=N)CCC(C)C | 0 |
| C/C(N)=C/CC(C)C | 9 ± 2 |
| C=C(N)CCC(C)C | 15 ± 2 |

---

| isomer | energy |
|---|---|
| N=C=C(O)SC(=O)C=O | 0 |
| O=CC(=O)SC#CNO | 195 ± 3 |
| O=CC(=O)[S+]=C=CN[O-] | 260 ± 3 |
| O=C=COC(=C=S)NO | 279 ± 3 |
| [O-]/C=C(/O)[S+]=C=C=NO | 304 ± 9 |

---

| isomer | energy |
|---|---|
| C=CC(=P)Cl | 0 |
| PC#CCCl | 60 ± 2 |
| C=C=C(P)Cl | 70 ± 2 |
| C=C=C=[PH2]Cl | 131 ± 2 |
| C=C(Cl)C#[PH2] | 224 ± 2 |

---

| isomer | energy |
|---|---|
| CC(=O)N(C)N | 0 |
| CO/C(C)=N/N | 66 ± 2 |
| CO/C(C)=[NH+]/[NH-] | 206 ± 2 |

---

| isomer | energy |
|---|---|
| C=C(F)C(C)=S | 0 |
| C=C(F)C(=C)S | 14 ± 2 |
| C=C1SC1(C)F | 38 ± 2 |
| C/C(F)=C1/CS1 | 43 ± 2 |
| CC1(F)CC1=S | 93 ± 2 |
| CC1=C(CF)S1 | 133 ± 2 |

---

| isomer | energy |
|---|---|
| CC1=C(C)[C@H](Cl)C[C@H]1C | 0 |
| C[C@H]1C=C[C@](C)(Cl)[C@@H]1C | 14 ± 3 |
| C=C1[C@H](C)CC[C@@]1(C)Cl | 23 ± 3 |
| C=CC(C)(Cl)/C(C)=C/C | 102 ± 3 |
| C=C[C@]1(C)[C@@H](C)[C@@]1(C)Cl | 127 ± 3 |

---

| isomer | energy |
|---|---|
| CB1[C@H](C)CC[C@]1(C)C#N | 0 |
| CB[C@H]1CC[C@](C)(C#N)C1 | 42 ± 3 |
| C=C(C#N)CCC(C)BC | 110 ± 3 |

---

| isomer | energy |
|---|---|
| C=NCC(=O)CCBr | 0 |
| OC1(CCBr)C=NC1 | 65 ± 2 |
| BrCCC12CN(C1)O2 | 319 ± 2 |